Calculated reactions, lowest barriers found (gas phase, electronic energies; reactants and products apart; closed-shell steps only; machine-learned potential, ±0.6 kcal/mol)

reactant: C=NC=C=CO.SC1CCCP1
product: O/C=C\C=N/CP1CCCC1S
barrier: 20 kcal/mol
reaction energy: -46 kcal/mol

---

reactant: CSC(=O)C(C)=C(C)C
product: C=C(C)/C(C)=C(\O)SC
barrier: 35 kcal/mol
reaction energy: 18 kcal/mol

reactant: CSC(=O)C(C)=C(C)C
product: C=S.CC(=C=O)C(C)C
barrier: 55 kcal/mol
reaction energy: 41 kcal/mol

reactant: CSC(=O)C(C)=C(C)C
product: COC(=S)C(C)=C(C)C
barrier: 64 kcal/mol
reaction energy: 14 kcal/mol

---

reactant: CPSC(C)C.OCOC#CCl
product: CC(C)S.CPOCOC#CCl
barrier: 46 kcal/mol
reaction energy: 5 kcal/mol

---

reactant: CC(C)(C)[o+]1cccc1
product: CC(C)C[o+]1cccc1
barrier: 25 kcal/mol
reaction energy: 8 kcal/mol

---

reactant: C#CCC(O)Cl.C=C(S)C#CCl
product: OC(Cl)C/C=C/CC(=S)C#CCl
barrier: 25 kcal/mol
reaction energy: -41 kcal/mol

reactant: C#CCC(O)Cl.C=C(S)C#CCl
product: OC(Cl)CC1=CC(Cl)=C=C(S)C1
barrier: 27 kcal/mol
reaction energy: -42 kcal/mol

reactant: C#CCC(O)Cl.C=C(S)C#CCl
product: C=C(CC(=S)C#CCl)CC(O)Cl
barrier: 27 kcal/mol
reaction energy: -39 kcal/mol

reactant: C#CCC(O)Cl.C=C(S)C#CCl
product: OC(Cl)CC1=CCC(S)=C=C1Cl
barrier: 29 kcal/mol
reaction energy: -45 kcal/mol

---

reactant: C=CNP(S)C=C
product: C=CP([S-])/[NH+]=C/C
barrier: 31 kcal/mol
reaction energy: 9 kcal/mol

reactant: C=CNP(S)C=C
product: N=CCC/C=P/S
barrier: 34 kcal/mol
reaction energy: 7 kcal/mol

reactant: C=CNP(S)C=C
product: C=C/N=P/C=C.S
barrier: 55 kcal/mol
reaction energy: 36 kcal/mol

reactant: C=CNP(S)C=C
product: C=CNP1SC1C
barrier: 57 kcal/mol
reaction energy: -8 kcal/mol

reactant: C=CNP(S)C=C
product: C=CP(S)/N=C/C
barrier: 65 kcal/mol
reaction energy: -3 kcal/mol

reactant: C=CNP(S)C=C
product: CC1CC=NP1S
barrier: 74 kcal/mol
reaction energy: -19 kcal/mol

---

reactant: N/C=C/S/C(F)=C\O
product: C=CN.O=CC(F)=S
barrier: 35 kcal/mol
reaction energy: 13 kcal/mol

reactant: N/C=C/S/C(F)=C\O
product: NC/C=[S+]\C(F)=C/[O-]
barrier: 38 kcal/mol
reaction energy: 30 kcal/mol

reactant: N/C=C/S/C(F)=C\O
product: NC1CSC(F)=CO1
barrier: 45 kcal/mol
reaction energy: -11 kcal/mol

reactant: N/C=C/S/C(F)=C\O
product: N=C[C@@H]1S[C@@]1(F)CO
barrier: 62 kcal/mol
reaction energy: -5 kcal/mol

---

reactant: CC[C@@]1(C)OC[C@H](N)O1
product: CCC(C)(O)OCC=N
barrier: 51 kcal/mol
reaction energy: 11 kcal/mol

reactant: CC[C@@]1(C)OC[C@H](N)O1
product: CCC(C)(OC)OC=N
barrier: 105 kcal/mol
reaction energy: 15 kcal/mol

---

reactant: CC(/C=N/C#CN)C[SiH3]
product: CC1CN=C=C(N)[SiH2]C1
barrier: 54 kcal/mol
reaction energy: -25 kcal/mol

reactant: CC(/C=N/C#CN)C[SiH3]
product: C/C(=C/NC#CN)C[SiH3]
barrier: 73 kcal/mol
reaction energy: 2 kcal/mol

reactant: CC(/C=N/C#CN)C[SiH3]
product: CC(/C=N\[C]C=N)C[SiH3]
barrier: 73 kcal/mol
reaction energy: 8 kcal/mol

reactant: CC(/C=N/C#CN)C[SiH3]
product: NC=C=N[C@@H]1C[C@@H]1C[SiH3]
barrier: 74 kcal/mol
reaction energy: 3 kcal/mol

reactant: CC(/C=N/C#CN)C[SiH3]
product: CC(C[SiH3])CN=C=C=N
barrier: 78 kcal/mol
reaction energy: 8 kcal/mol

---

reactant: C=CCP.CC(=O)N1OOC1=O
product: CC(=O)N1OOC1(O)C/C=C/P
barrier: 42 kcal/mol
reaction energy: -4 kcal/mol

---

reactant: CC[C@@]1(C)CCC[C@]1(F)Cl
product: CCC1(C)CCC=C1F.Cl
barrier: 49 kcal/mol
reaction energy: 20 kcal/mol

reactant: CC[C@@]1(C)CCC[C@]1(F)Cl
product: CC[C@@]1(C)CC[C@H](Cl)[C@@H]1F
barrier: 71 kcal/mol
reaction energy: 5 kcal/mol

---

reactant: C/N=C(/C(N)NC)N(C)C
product: C/N=C(/C=N/C)N(C)C.N
barrier: 54 kcal/mol
reaction energy: 11 kcal/mol

reactant: C/N=C(/C(N)NC)N(C)C
product: C.C=N/C(=N/C)C(N)NC
barrier: 73 kcal/mol
reaction energy: 13 kcal/mol